Loss of ketene, calculated reaction energy and barrier (gas phase, no zero-point energy; products apart; closed-shell steps only)

(reaction energy, barrier; kcal/mol)
C#CO[C@@]1(C)SNO[C@@H]1C#C | C#CC1ONSC1=C.C=C=O | -16.3 ± 0.8 | 30.7 ± 0.8
CC(=O)NC(C)(Cl)C1CC1 | C=C=O.CC(N)(Cl)C1CC1 | 35.3 ± 0.7 | 76.9 ± 0.7
C=C(O)C(F)(CC)CCN | C=C=O.CCC(F)CCN | 17.9 ± 0.7 | 96.7 ± 0.7
C=C(O)C(CC)/N=C/CF | C=C=O.CC/C=N/CCF | 15.8 ± 0.7 | 57.2 ± 0.7
C=C(O)C1C=CCO1 | C1=COCC1.C=C=O | 16.4 ± 0.3 | 51.9 ± 0.3
C#CO[C@@]1(C)SNO[C@@H]1C#C | C#CC1=C(C)SNO1.C=C=O | -22.9 ± 0.8 | 32.1 ± 0.8
C=C(O)OC(=C=S)SC(N)Cl | C=C=O.NC(Cl)SC(O)=C=S | 11.0 ± 0.8 | 50.8 ± 0.8
C=C(O)C(CC)/N=C/CF | C=C=O.CCC/N=C/CF | 18.6 ± 0.7 | 93.6 ± 0.7
C#CC(CCNCC)OC=C | C=C=CCCNCC.C=C=O | 2.5 ± 0.8 | 50.0 ± 0.8
C=C(O)/N=C(\C)OC | C=C=O.COC(C)=N | 14.6 ± 0.6 | 40.6 ± 0.6
C#COC(C)(C#N)NC | C=C(C#N)NC.C=C=O | -16.6 ± 0.6 | 21.5 ± 0.6